Lowest calculated barriers found (gas phase, no zero-point energy; reactants and products apart; closed-shell steps only)

BC.c1c[nH]c(-c2cccs2)c1
* CBC1C=C(c2cccs2)NC1, ΔE -0.46 ± 0.04 eV; barrier 0.42 ± 0.04 eV
* CBC1(c2ccc[nH]2)C=CCS1, ΔE -0.56 ± 0.04 eV; barrier 1.58 ± 0.04 eV
* CBC1C=CN/C1=C1\CC=CS1, ΔE 0.21 ± 0.04 eV; barrier 2.11 ± 0.04 eV

* * *

O=C1C=C(CS)[C]N1
* N=C=C(C=C=O)CS, ΔE 0.01 ± 0.02 eV; barrier 1.24 ± 0.03 eV
* O=C1C=C(CS)C=N1, ΔE -1.24 ± 0.02 eV; barrier 2.15 ± 0.02 eV
* N#C/C(=C\C=O)CS, ΔE -1.12 ± 0.02 eV; barrier 2.38 ± 0.03 eV
* OC1=CC(CS)=C=N1, ΔE 1.55 ± 0.09 eV; barrier 2.74 ± 0.03 eV
* [C-]#[N+]C(=O)/C=C/CS, ΔE -0.43 ± 0.02 eV; barrier 4.03 ± 0.03 eV

* * *

C=P.CC(C)c1ccc[nH]1
* CC(C)[C@]12C=C[C@H](CP1)N2, ΔE -0.58 ± 0.03 eV; barrier 0.41 ± 0.03 eV
* CPC1C=CNC1=C(C)C, ΔE -0.50 ± 0.03 eV; barrier 0.93 ± 0.03 eV
* C=PC1C=C(C(C)C)NC1, ΔE -0.13 ± 0.03 eV; barrier 1.97 ± 0.03 eV
* CC(C)c1cccn1CP, ΔE -0.83 ± 0.03 eV; barrier 2.02 ± 0.03 eV

* * *

N[C@@]12C[C@@H](C1)C(=O)O2
* N=C1CC(C(=O)O)C1, ΔE -0.12 ± 0.02 eV; barrier 1.54 ± 0.03 eV
* C=CC(=O)OC(=C)N, ΔE 0.24 ± 0.02 eV; barrier 3.14 ± 0.03 eV
* [NH2+]=C1CC(=C([O-])O)C1, ΔE 3.15 ± 0.03 eV; barrier 3.73 ± 0.03 eV

* * *

O=C(CB(O)O)SCCO
* C=CO.OB(O)CC(O)=S, ΔE 1.16 ± 0.03 eV; barrier 2.59 ± 0.03 eV
* O=C=CB(O)O.OCCS, ΔE 1.17 ± 0.03 eV; barrier 2.96 ± 0.03 eV
* O=CCB(O)O.OCC=S, ΔE 1.45 ± 0.03 eV; barrier 3.31 ± 0.03 eV
* C=CSC(=O)CB(O)O.O, ΔE 0.81 ± 0.03 eV; barrier 3.36 ± 0.03 eV
* C=O.CSC(=O)CB(O)O, ΔE 1.09 ± 0.03 eV; barrier 4.37 ± 0.03 eV

* * *

OB(O)c1ccc[nH]1.c1ccoc1
* OB(O)[C@]12C=C[C@H](N1)[C@@H]1C=CO[C@@H]12, ΔE 0.68 ± 0.04 eV; barrier 1.79 ± 0.04 eV
* OB(O)C1=C[C@H]2[C@@H](N1)[C@H]1C=C[C@@H]2O1, ΔE 0.65 ± 0.04 eV; barrier 1.82 ± 0.04 eV
* OB(O)[C@]12NC=C[C@H]1[C@H]1C=C[C@@H]2O1, ΔE 0.84 ± 0.04 eV; barrier 1.86 ± 0.04 eV
* OB(O)[C@H]1C=C[C@H](c2ccco2)N1, ΔE 0.33 ± 0.04 eV; barrier 2.64 ± 0.04 eV